Calculated reactions, lowest barriers found (gas phase, electronic energies; relative to separate molecules; machine-learned potential, ±0.03 eV)

C#CCO.O=C1CC1(F)F

| product | barrier (eV) | reaction energy (eV) | kind |
|---|---|---|---|
| OC=C=CC1(O)CC1(F)F | 0.91 | -1.65 | addition |
| O=C1C(CO)=CCC1(F)F | 1.21 | -4.19 |  |
| OC=C=COC1CC1(F)F | 1.43 | -1.27 | addition |
| C=C(CO)OC1=CC1(F)F | 1.44 | -1.23 | addition |
| OC/C=C/OC1=CC1(F)F | 1.70 | -1.13 | addition |